Easiest computed reactions found for C#Cc1ccco1, by partner (gas phase, no zero-point energy; relative to separate molecules; ±0.6 kcal/mol)

barrier and reaction energy in kcal/mol
hydroxylamine → O[NH2+]/C=[C-]\c1ccco1   32   30
methyl vinyl ether → CO[C@H]1CC=C=C2OC=C[C@H]21   29   3
hydrogen chloride → C#CC1(Cl)C=CCO1   32   6
hydrogen sulfide → C#CC1(S)C=CCO1   41   5
nitrone → CN1CC=C(c2ccco2)O1   11   -48
methylborane → C=C(BC)c1ccco1   2   -53